Lowest calculated barriers found (gas phase, electronic energies; products in contact; closed-shell steps only; from a machine-learned potential, ±0.5 kcal/mol)

From CC(CCO)C(=O)[O-]

| product | barrier (kcal/mol) | reaction energy (kcal/mol) | kind |
|---|---|---|---|
| CCCCOC(=O)[O-] | 59 | +1 |  |
| C/C(CCO)=C(\[O-])O | 62 | +29 | [1,3] hydrogen shift |
| C/C(CCO)=C(/[O-])O | 64 | +25 | [1,3] hydrogen shift |
| C/C=C(\[O-])O.C=CO | 78 | +45 |  |
| C=CC.O=C([O-])CO | 95 | +21 | loss of propene |
| C/C=C(\[O-])OCCO | 108 | +43 | [1,3] shift of a group |
| CO/C([O-])=C/CCO | 109 | +38 | [1,3] shift of a group |